Computed reactions and their energies (gas phase, no zero-point energy; closed-shell steps only; ±1.8 kJ/mol)

Reactions of CC1(CO)[C@@](C)(O)C[C@]1(C)O
  CC(=O)C[C@](C)(O)[C@@H](C)CO   ΔE = -56 kJ/mol
  CC(=O)C(C)(CO)C(C)(C)O   ΔE = -39 kJ/mol